Computed reactions and their energies (electronic energies, gas phase; relative to separate molecules; products apart, ions in contact; closed-shell steps only)

product, reaction energy (kcal/mol)

Start: CC(O)NNS.CNC1=CC1=O
CNC1=C[C@@]1(O)O[C@H](C)NNS	2.0 ± 0.9
C=C(NC)C(=O)OC(C)NNS	-55.0 ± 0.9


Start: C=CCC(C)(CO)OC(=O)F
C=C/C=C(/C)CO.O=C(O)F	14.7 ± 0.8
C=C/C=C(\C)CO.O=C(O)F	13.9 ± 0.8
C=CC/C(C)=C\O.O=C(O)F	15.1 ± 0.8
CC1(OC(=O)F)CCCOC1	-12.0 ± 0.8
C=CCC(C)OC(=O)F.C=O	20.0 ± 0.8


Start: C=C(CC)N=S.NC(=O)C1C=N1
CCC12CC(N)(C3C=N3)OS1=N2	5.0 ± 2.2


Start: C[C@@]1(P)C[C@H]1F.O=CC(F)Cl
C[C@@]1(P[C@@H](O)[C@H](F)Cl)C[C@H]1F	-19.6 ± 0.8
C[C@@]1(POC[C@H](F)Cl)C[C@H]1F	-27.1 ± 0.8


Start: COC1=CCCC1S
CO[C@@]12CCC[C@@H]1S2	-2.8 ± 0.6
COC1=CCC=C1.S	16.9 ± 0.6
CC/C=C(\C=S)OC	15.9 ± 0.6
COC1=CCC(S)C1	0.2 ± 0.6


Start: CCCOC(N)N
CCCO.N=CN	9.9 ± 0.5
CCCOC=N.N	7.1 ± 0.5
C=CC.NC(N)O	13.1 ± 0.5
CCCOC(=N)N.[H][H]	15.5 ± 0.5


Start: C#CC1C=CO1.O/N=C1/CNN1
C#CC1=C[C@@H](N(O)[C@H]2CNN2)O1	-13.1 ± 0.8


Start: CN(O)C(=N)C(=S)Br
CN1OC(S)(Br)C1=N	9.4 ± 0.6
C/N=C1/NSC1(O)Br	-16.3 ± 0.6
CN(O)C1=NC1(S)Br	26.6 ± 0.6
C=NC(=N)C(=S)Br.O	-17.7 ± 0.6


Start: B[C@@H]1CN(S)C[C@H](C)[C@@H]1C
C[C@@H]1CBCN(S)C[C@@H]1C	-4.3 ± 0.7


Start: C=C(O)C(C)(Br)C(C)(C)O
C/C(O)=C(/C)Br.CC(C)=O	14.0 ± 0.7
CC(=O)C(C)(Br)C(C)(C)O	-8.2 ± 0.7
C=C(C)C(C)(Br)C(=C)O.O	18.8 ± 0.7
C=C(O)C(C)Br.CC(C)=O	13.1 ± 0.7
C.C=C(O)C(C)(Br)C(C)=O	12.7 ± 0.7
C=C=O.CC(Br)C(C)(C)O	17.3 ± 0.7


Start: CCC(CC)OC(S)C#N
CCC(O)CC.N#CC=S	15.9 ± 0.7
CCC(=O)CC.N=C=CS	20.6 ± 0.7


Start: C=C/C(OC(C)(C)C)=[O+]/C
COC1=CCC(C)(C)O1.[CH3+]	62.6 ± 2.0